Computed reactions, easiest found (gas phase, electronic energies; products apart; from a machine-learned potential)

reactant: N/N=C1/OC2(S)CN12
product: NN=C=NCC(=O)S
reaction energy: -138 ± 2 kJ/mol
barrier: 44 ± 2 kJ/mol

reactant: N/N=C1/OC2(S)CN12
product: NNC1=NCC(=S)O1
reaction energy: -220 ± 2 kJ/mol
barrier: 152 ± 2 kJ/mol

reactant: N/N=C1/OC2(S)CN12
product: NN=C=O.SC1=NC1
reaction energy: +6 ± 2 kJ/mol
barrier: 157 ± 2 kJ/mol

reactant: N/N=C1/OC2(S)CN12
product: N/N=C1\NCC(=S)O1
reaction energy: -205 ± 2 kJ/mol
barrier: 181 ± 3 kJ/mol

reactant: O=C1N=CC12CS2
product: O=C=N/C=C1\CS1
reaction energy: -53 ± 2 kJ/mol
barrier: 117 ± 2 kJ/mol

reactant: O=C1N=CC12CS2
product: C#N.O=C=C1CS1
reaction energy: +95 ± 2 kJ/mol
barrier: 202 ± 2 kJ/mol

reactant: O=C1N=CC12CS2
product: C=C1SC1N=C=O
reaction energy: -49 ± 2 kJ/mol
barrier: 231 ± 9 kJ/mol